Computed reactant, transition state and product (electronic energies, gas phase; ±3 kJ/mol)

C[C@H]1CCON[C@@](C)(Cl)S1 → CC1=NOCCC(C)S1.Cl (loss of hydrogen chloride)

22
reactant, positions in Å
C 0.46 -2.21 -1.48
C -0.02 -0.99 -0.70
C -1.35 -1.28 -0.02
C -2.07 -0.06 0.55
O -1.27 0.69 1.46
N -0.37 1.48 0.71
C 0.99 1.11 0.92
C 1.85 2.07 0.11
Cl 1.50 1.29 2.67
S 1.29 -0.63 0.51
H -0.29 -2.49 -2.22
H 1.39 -2.00 -2.00
H 0.61 -3.05 -0.81
H -0.11 -0.13 -1.37
H -1.18 -2.00 0.78
H -2.03 -1.74 -0.75
H -2.40 0.60 -0.25
H -2.93 -0.38 1.13
H -0.51 2.42 1.05
H 1.64 3.10 0.39
H 2.90 1.86 0.29
H 1.63 1.93 -0.95

22
transition state, 111 kJ/mol above the reactant
C 0.39 -2.47 -1.42
C -0.12 -1.13 -0.88
C -1.40 -1.31 -0.09
C -2.02 -0.00 0.35
O -1.21 0.62 1.35
N -0.31 1.52 0.85
C 0.89 1.15 0.48
C 1.91 2.21 0.22
Cl 1.37 1.81 3.17
S 1.31 -0.46 0.03
H -0.37 -2.91 -2.06
H 1.30 -2.34 -2.01
H 0.59 -3.16 -0.60
H -0.29 -0.44 -1.71
H -1.22 -1.93 0.79
H -2.12 -1.83 -0.73
H -2.17 0.69 -0.48
H -2.98 -0.17 0.84
H -0.30 2.36 1.44
H 1.68 3.11 0.78
H 2.88 1.85 0.55
H 1.94 2.39 -0.85

22
product, +2 kJ/mol relative to the reactant
C 0.19 -2.36 -1.84
C -0.13 -1.14 -0.98
C -1.34 -1.38 -0.10
C -1.75 -0.19 0.73
O -0.76 0.12 1.71
N 0.09 1.17 1.32
C 1.10 0.83 0.60
C 2.12 1.88 0.32
Cl -0.61 4.07 2.23
S 1.41 -0.77 -0.07
H -0.67 -2.61 -2.45
H 1.04 -2.17 -2.49
H 0.43 -3.21 -1.20
H -0.31 -0.28 -1.63
H -1.14 -2.23 0.56
H -2.18 -1.66 -0.75
H -1.94 0.69 0.12
H -2.66 -0.41 1.29
H -0.34 2.82 1.90
H 1.88 2.80 0.86
H 3.10 1.53 0.63
H 2.17 2.08 -0.75

Bond lengths, start to saddle to product (Å; atoms in order): N6-H19 1.02, 1.02, 1.81; C7-Cl9 1.83, 2.81, 4.01; Cl9-H19 2.82, 2.47, 1.31


CCC(=O)CCC[SiH3] → CCC1CCC[SiH2]O1

22
reactant, positions in Å
C 0.88 1.14 -2.91
C 0.78 -0.09 -2.01
C 0.43 0.34 -0.60
O 1.27 0.82 0.13
C -1.02 0.21 -0.18
C -1.29 0.59 1.27
C -1.03 -0.55 2.26
Si 0.69 -1.27 2.38
H 1.64 1.83 -2.53
H 1.16 0.85 -3.93
H -0.07 1.67 -2.97
H 0.03 -0.78 -2.39
H 1.74 -0.60 -1.97
H -1.35 -0.81 -0.40
H -1.59 0.85 -0.87
H -2.33 0.90 1.36
H -0.68 1.45 1.52
H -1.30 -0.21 3.26
H -1.71 -1.38 2.04
H 1.11 -1.91 1.11
H 0.65 -2.34 3.41
H 1.69 -0.27 2.78

22
transition state, 158 kJ/mol above the reactant
C 1.08 0.78 -2.52
C 0.95 -0.44 -1.61
C 0.35 -0.02 -0.29
O 1.04 0.74 0.50
C -1.16 0.19 -0.24
C -1.55 0.75 1.13
C -0.98 -0.13 2.25
Si 0.70 -0.82 1.81
H 1.65 1.56 -2.03
H 1.59 0.50 -3.45
H 0.10 1.18 -2.79
H 0.34 -1.21 -2.07
H 1.94 -0.85 -1.41
H -1.68 -0.74 -0.48
H -1.40 0.91 -1.03
H -2.63 0.83 1.21
H -1.13 1.75 1.21
H -0.94 0.43 3.19
H -1.63 -0.99 2.43
H 0.42 -1.36 0.33
H 0.62 -2.23 2.32
H 2.02 -0.39 2.30

22
product, -136 kJ/mol relative to the reactant
C 1.14 0.81 -2.33
C 0.70 -0.56 -1.84
C 0.17 -0.56 -0.42
O 1.16 0.02 0.44
C -1.18 0.16 -0.27
C -1.46 0.67 1.16
C -0.92 -0.27 2.25
Si 0.93 -0.31 2.04
H 1.88 1.23 -1.65
H 1.59 0.73 -3.32
H 0.31 1.51 -2.40
H -0.07 -0.97 -2.49
H 1.55 -1.24 -1.88
H -1.96 -0.54 -0.57
H -1.23 1.00 -0.96
H -2.53 0.82 1.27
H -0.99 1.65 1.28
H -1.21 0.08 3.24
H -1.35 -1.27 2.13
H 0.03 -1.61 -0.12
H 1.50 -1.63 2.40
H 1.62 0.74 2.80

Changing bonds at start, saddle and product (Å; atoms numbered as listed): Si8-H20 1.48, 1.60, 2.67; C3-H20 2.91, 1.48, 1.10; O4-Si8 3.13, 2.07, 1.65


C=C(CF)C(O)(Cl)CO → C=C(CF)C(=O)CO.Cl (loss of hydrogen chloride)

17
reactant, positions in Å
C 0.09 0.98 -1.55
C -0.15 -0.11 -0.83
C -0.28 -1.47 -1.46
F -0.27 -1.37 -2.84
C -0.34 -0.08 0.66
O 0.39 -1.15 1.19
Cl -2.12 -0.35 1.01
C 0.01 1.21 1.37
O 1.38 1.52 1.24
H 0.19 0.91 -2.62
H 0.21 1.95 -1.09
H 0.56 -2.11 -1.16
H -1.21 -1.95 -1.16
H 0.11 -1.27 2.11
H -0.56 2.04 0.96
H -0.28 1.09 2.42
H 1.88 0.73 1.46

17
transition state, 126 kJ/mol above the reactant
C 0.16 0.98 -1.60
C 0.02 -0.15 -0.90
C -0.13 -1.50 -1.55
F -0.10 -1.36 -2.92
C -0.05 -0.14 0.54
O 0.07 -1.28 1.12
Cl -2.36 -0.40 1.84
C 0.05 1.15 1.34
O 1.37 1.64 1.14
H 0.18 0.96 -2.68
H 0.27 1.94 -1.11
H 0.68 -2.16 -1.26
H -1.08 -1.95 -1.26
H -0.61 -1.22 1.88
H -0.65 1.88 0.96
H -0.17 0.95 2.38
H 1.95 1.24 1.79

17
product, +1 kJ/mol relative to the reactant
C 0.65 0.95 -1.71
C 0.11 -0.12 -1.13
C 0.09 -1.48 -1.77
F 0.64 -1.42 -3.03
C -0.47 -0.08 0.23
O -0.83 -1.12 0.76
Cl -0.24 -0.80 3.79
C -0.55 1.24 0.99
O 0.71 1.57 1.52
H 1.09 0.87 -2.70
H 0.68 1.90 -1.21
H 0.66 -2.19 -1.18
H -0.93 -1.85 -1.86
H -0.66 -1.11 2.60
H -0.85 2.05 0.33
H -1.31 1.12 1.77
H 0.84 1.04 2.32

Bond lengths, start to saddle to product (Å; atoms in order): C5-Cl7 1.83, 2.67, 3.64; O6-H14 0.96, 1.03, 1.84; Cl7-H14 2.65, 1.94, 1.30